Loss of acetone: 5 computed examples (gas phase, no zero-point energy; products apart; closed-shell steps only; machine-learned potential)

barrier, reaction energy in kJ/mol
C=C(C)ON(C)CC>>C/C=N\C.CC(C)=O  131 ± 2  -117 ± 2
CC(C)(O)C1CCO1>>C1COC1.CC(C)=O  374 ± 1  69 ± 1
C=C(C)ON(C)CC>>C=NCC.CC(C)=O  126 ± 3  -116 ± 2
C=C(C)ON(C)CC>>C/C=N/C.CC(C)=O  125 ± 3  -132 ± 2
CCCC(C)(C=O)CC(C)=O>>CC(C)=O.CCCC(C)=C=O  326 ± 9  97 ± 2